Isomers, calculated energies in kcal/mol (gas phase, electronic energies; best shapes found; machine-learned potential, ±0.7 kcal/mol)

isomer,energy
CC(=O)NC1CCC(=O)N1,0.0
CC(=O)NC1CCC(O)=N1,11.5
CCC(N=C=O)NC(C)=O,13.0
C/C(O)=N/C1CCC(=O)N1,15.3
CC(=O)NC1CC=C(O)N1,27.3
CC(=O)/N=C/CCC(=N)O,30.0
C/C([O-])=N/C1CCC(=O)[NH2+]1,52.4